Computed reactions and their energies (electronic energies, gas phase; relative to separate molecules; from a machine-learned potential, ±3 kJ/mol)

# C1=C(c2cccs2)C1.CN=[N+]=[N-]
1. CN1N=N[C@@H]2C[C@@]21c1cccs1; reaction energy -208 kJ/mol
2. CN1N=N[C@@H]2C=CS[C@@]21C1=CC1; reaction energy -21 kJ/mol
3. CN1N=N[C@@]2(C3=CC3)SC=C[C@@H]12; reaction energy -11 kJ/mol
4. CN1N=NC2(C3=CC3)C=CC=S12; reaction energy +170 kJ/mol

---

# CC1CCC(=O)C(=O)N1
1. CC1CCC(=O)C(O)=N1; reaction energy +34 kJ/mol
2. C=CCCC(=O)C(=N)O; reaction energy +99 kJ/mol
3. CC1=[NH+]C([O-])=C(O)CC1; reaction energy +155 kJ/mol
4. CC(=N)CCC(=O)C=O; reaction energy +111 kJ/mol
5. C/C=N/C(=O)C(=O)CC; reaction energy +86 kJ/mol
6. C/C=N\C(=O)C(=O)CC; reaction energy +88 kJ/mol

---

# C1=C(C2CO2)C1.[SiH4]
1. [SiH3]OCC=C1CC1; reaction energy -324 kJ/mol
2. C=C(C[SiH3])C1CO1; reaction energy -268 kJ/mol
3. [SiH3]OCCC1=CC1; reaction energy -268 kJ/mol
4. CC(O[SiH3])C1=CC1; reaction energy -276 kJ/mol